Substituent effects on [R]C1CS1 with hydrogen fluoride, computed (gas phase, no zero-point energy; relative to separate molecules; lowest routes found)

R = 4-fluorophenyl: F.Fc1ccc(C2CS2)cc1 → FCC(S)c1ccc(F)cc1

| R | barrier (eV) | reaction energy (eV) |
|---|---|---|
| chloro | 2.15 ± 0.02 | -0.43 ± 0.02 |
| dimethylamino | 2.15 ± 0.02 | -0.31 ± 0.02 |
| fluoro | 2.12 ± 0.02 | -0.47 ± 0.02 |
| H | 2.16 ± 0.01 | -0.45 ± 0.01 |
| bromo | 2.14 ± 0.02 | -0.44 ± 0.02 |
| hydroxymethyl | 2.34 ± 0.02 | -0.37 ± 0.02 |
| 4-fluorophenyl | 2.22 ± 0.03 | -0.31 ± 0.03 |
| trifluoromethyl | 2.29 ± 0.02 | -0.36 ± 0.02 |
| carbamoyl | 2.16 ± 0.02 | -0.34 ± 0.02 |
| cyclobutyl | 2.15 ± 0.02 | -0.34 ± 0.02 |
| trifluoromethoxy | 2.21 ± 0.03 | -0.40 ± 0.03 |
| 2-hydroxyethyl | 2.21 ± 0.02 | -0.36 ± 0.02 |
| fluoromethyl | 2.10 ± 0.02 | -0.42 ± 0.02 |